Calculated barriers (gas phase, electronic energies; relative to separate molecules; closed-shell steps only; from a machine-learned potential)

Reactant: C=C/C(=C/C(C)S)CO
Product: C/C=C(/CO)[C@@H]1S[C@H]1C
Barrier: 45.1 ± 0.6 kcal/mol

Reactant: C=C/C(=C/C(C)S)CO
Product: C=C[C@@]1(CO)C[C@@H](C)S1
Barrier: 49.4 ± 2.1 kcal/mol

Reactant: C=C/C(=C/C(C)S)CO
Product: C=CC(S)(/C=C/C)CO
Barrier: 53.6 ± 2.1 kcal/mol

Reactant: C=C/C(=C/C(C)S)CO
Product: C=C[C@@H](CO)[C@H]1S[C@@H]1C
Barrier: 58.9 ± 0.6 kcal/mol

Reactant: C=C/C(=C/C(C)S)CO
Product: C=O.CC=C=CC(C)S
Barrier: 59.6 ± 0.6 kcal/mol

Reactant: C=C/C(=C/C(C)S)CO
Product: C=CC(=C)/C=C(/C)S.O
Barrier: 62.9 ± 0.7 kcal/mol

Reactant: C=C/C(=C/C(C)S)CO
Product: C/C=C(/CO)[C@@H]1C[C@H]1S
Barrier: 70.8 ± 0.6 kcal/mol

Reactant: C=C/C(=C/C(C)S)CO
Product: CC(S)/C=C1/CCOC1
Barrier: 72.1 ± 0.6 kcal/mol


Reactant: N=C(O)CCS.S=C=C1C=CO1
Product: O/C(CCS)=[NH+]/C([S-])=C1\C=CO1
Barrier: 6.5 ± 0.8 kcal/mol

Reactant: N=C(O)CCS.S=C=C1C=CO1
Product: O=C(CCS)NC1COC1=C=S
Barrier: 37.2 ± 0.9 kcal/mol

Reactant: N=C(O)CCS.S=C=C1C=CO1
Product: O/C(CCS)=N/C1C=C(C=S)O1
Barrier: 46.3 ± 0.9 kcal/mol

Reactant: N=C(O)CCS.S=C=C1C=CO1
Product: N=C(CCS)OC1COC1=C=S
Barrier: 51.4 ± 0.9 kcal/mol


Reactant: C=NC(CC)N(C=O)C=O
Product: CC/C=N/CO/C=N/C=O
Barrier: 43.1 ± 0.7 kcal/mol

Reactant: C=NC(CC)N(C=O)C=O
Product: CC/C=N/CO/C=N\C=O
Barrier: 55.4 ± 0.7 kcal/mol

Reactant: C=NC(CC)N(C=O)C=O
Product: CC/C(=N/C)N(C=O)C=O
Barrier: 62.6 ± 0.7 kcal/mol

Reactant: C=NC(CC)N(C=O)C=O
Product: C/N=C/N(C=O)C=O.C=C
Barrier: 63.3 ± 0.7 kcal/mol

Reactant: C=NC(CC)N(C=O)C=O
Product: C/N=C\N(C=O)C=O.C=C
Barrier: 70.2 ± 0.7 kcal/mol

Reactant: C=NC(CC)N(C=O)C=O
Product: CC/C=N/C.O=C=NC=O
Barrier: 74.9 ± 0.7 kcal/mol


Reactant: COCN(C)C(C)O
Product: CC=O.CNCOC
Barrier: 39.0 ± 0.6 kcal/mol

Reactant: COCN(C)C(C)O
Product: CO.[CH]N(C)C(C)O
Barrier: 55.5 ± 0.6 kcal/mol

Reactant: COCN(C)C(C)O
Product: C.COCN(C)C=O
Barrier: 75.2 ± 0.6 kcal/mol

Reactant: COCN(C)C(C)O
Product: C.C/N=C(/C)O.C=O
Barrier: 93.3 ± 0.6 kcal/mol

Reactant: COCN(C)C(C)O
Product: C/C=N/COC.CO
Barrier: 97.6 ± 0.6 kcal/mol


Reactant: C=C1[C@@H](C)[C@@H]1CNCN
Product: C=C1[C@@H](C)[C@@H]1CN.C=N
Barrier: 56.1 ± 0.6 kcal/mol

Reactant: C=C1[C@@H](C)[C@@H]1CNCN
Product: C=C1[C-](C[NH2+]CN)C1C
Barrier: 66.0 ± 0.6 kcal/mol

Reactant: C=C1[C@@H](C)[C@@H]1CNCN
Product: C=CC(C=C)CNCN
Barrier: 75.4 ± 0.6 kcal/mol


Reactant: CC#COCC.O=C1NCCS1
Product: CCO/C=C(\C)OC1=NCCS1
Barrier: 37.2 ± 0.8 kcal/mol

Reactant: CC#COCC.O=C1NCCS1
Product: CCOC1=C(C)C(=O)NCCS1
Barrier: 41.9 ± 0.8 kcal/mol

Reactant: CC#COCC.O=C1NCCS1
Product: CCO[C]C(C)OC1=NCCS1
Barrier: 43.5 ± 0.8 kcal/mol

Reactant: CC#COCC.O=C1NCCS1
Product: C=C=C(OCC)C1(O)NCCS1
Barrier: 47.3 ± 0.8 kcal/mol


Reactant: COC#CC(C)(C)C
Product: C=[O+]/[C-]=C/C(C)(C)C
Barrier: 65.1 ± 0.3 kcal/mol

Reactant: COC#CC(C)(C)C
Product: COC(C)=C=C(C)C
Barrier: 79.7 ± 2.0 kcal/mol

Reactant: COC#CC(C)(C)C
Product: C#COC.C=C(C)C
Barrier: 100.8 ± 0.3 kcal/mol

Reactant: COC#CC(C)(C)C
Product: COC#CCC(C)C
Barrier: 119.2 ± 0.3 kcal/mol


Reactant: C=C(O)C(C)(Cl)CC
Product: C=C(O)/C(C)=C/C.Cl
Barrier: 40.8 ± 0.6 kcal/mol

Reactant: C=C(O)C(C)(Cl)CC
Product: C=C(O)C(=C)CC.Cl
Barrier: 42.5 ± 0.6 kcal/mol

Reactant: C=C(O)C(C)(Cl)CC
Product: CCC(C)(Cl)C(C)=O
Barrier: 59.0 ± 0.6 kcal/mol

Reactant: C=C(O)C(C)(Cl)CC
Product: C=C(CC)C(C)=O.Cl
Barrier: 84.1 ± 0.6 kcal/mol

Reactant: C=C(O)C(C)(Cl)CC
Product: C#CC(C)(Cl)CC.O
Barrier: 85.0 ± 0.6 kcal/mol